[1,3] hydrogen shift: 10 computed examples (gas phase, no zero-point energy; closed-shell steps only)

barrier, reaction energy in eV
- C=C(P)C(C)(F)CCCC → CCCCC(C)(F)C(C)=P: 3.00 ± 0.03, -0.07 ± 0.03
- CS[C@](C)(CS)C(=O)[C@@H](C)Cl → CSC(C)(CS)/C(O)=C(/C)Cl: 3.24 ± 0.03, 0.73 ± 0.03
- CCSC(CC)NC → C[CH-]C([NH2+]C)SCC: 3.21 ± 0.02, 3.11 ± 0.02
- CC1=CCC(=N)NC1=O → CC1=CCC(=N)N=C1O: 1.99 ± 0.03, 0.59 ± 0.03
- CCC(CN)N=O → CC/C(CN)=N\O: 2.91 ± 0.02, -0.74 ± 0.02
- N=C=CNN → N=C/C=N/N: 2.13 ± 0.02, -1.10 ± 0.02
- CC(C)(C=O)NNS → CC(C)(C=O)[NH2+]N[S-]: 1.38 ± 0.02, 1.06 ± 0.02
- C=NOC(CO)C(N)=O → C=NO/C(CO)=C(\N)O: 3.07 ± 0.03, 1.08 ± 0.03
- N=C1NCCO1 → NC1=NCCO1: 2.30 ± 0.02, -0.10 ± 0.02
- C=C(Cl)C(/C=C/O)C(C)=O → CC(=O)C(/C=C/O)=C(\C)Cl: 3.01 ± 0.03, -0.23 ± 0.03